Easiest reactions found, calculated (gas phase, no zero-point energy; reactants and products apart; closed-shell steps only)

O=CCN1CO1.OC1=CC1CF
* O=C1[C@@H]([C@@H](O)CN2CO2)[C@@H]1CF, barrier 14.4 ± 0.8 kcal/mol; reaction energy -39.8 ± 0.8 kcal/mol  (addition)
* O=C=CCCF.O=CCN1CO1, barrier 28.8 ± 0.9 kcal/mol; reaction energy -40.1 ± 0.8 kcal/mol

CC(=O)C(=O)N1SC12CCO2
* CC(=O)/C([O-])=N/[S+]=C1\CCO1, barrier 26.3 ± 0.8 kcal/mol; reaction energy 8.1 ± 0.8 kcal/mol  (ring opening)
* CC(=O)/C([O-])=N/[S+]=C1/CCO1, barrier 31.7 ± 0.8 kcal/mol; reaction energy 7.9 ± 0.8 kcal/mol  (ring opening)
* CC(=O)C(=O)/N=C1\CCOS1, barrier 62.8 ± 2.1 kcal/mol; reaction energy -23.2 ± 0.8 kcal/mol

C=C1CCC(C)(F)OC1
* C=C1CCC(=C)OC1.F, barrier 54.5 ± 0.6 kcal/mol; reaction energy 24.5 ± 0.6 kcal/mol  (loss of hydrogen fluoride)
* C=C1CC=C(C)OC1.F, barrier 54.6 ± 0.6 kcal/mol; reaction energy 19.6 ± 0.7 kcal/mol  (loss of hydrogen fluoride)
* C=C(CF)CCC(C)=O, barrier 76.7 ± 0.6 kcal/mol; reaction energy 8.8 ± 0.6 kcal/mol
* C=C(F)CCC(=C)CO, barrier 78.5 ± 0.6 kcal/mol; reaction energy 24.9 ± 0.6 kcal/mol
* C=C(CO)C/C=C(/C)F, barrier 87.7 ± 0.6 kcal/mol; reaction energy 22.5 ± 0.6 kcal/mol
* C=C(CO)C/C=C(\C)F, barrier 88.9 ± 0.6 kcal/mol; reaction energy 23.3 ± 0.6 kcal/mol
* C[C@@]12CC[C@@](F)(C1)OC2, barrier 96.5 ± 0.6 kcal/mol; reaction energy -4.2 ± 0.6 kcal/mol
* C=C(C=O)CCC(C)F, barrier 98.2 ± 2.1 kcal/mol; reaction energy 9.0 ± 0.6 kcal/mol

C=CC(C)(C)[SiH3]
* CC1[SiH2]C1(C)C, barrier 53.3 ± 0.5 kcal/mol; reaction energy 8.8 ± 0.4 kcal/mol
* CC1(C)CC1[SiH3], barrier 60.2 ± 2.0 kcal/mol; reaction energy 2.0 ± 0.4 kcal/mol
* CC1(C)CC[SiH2]1, barrier 67.3 ± 2.0 kcal/mol; reaction energy -5.8 ± 0.4 kcal/mol
* C=CC1(C)C[SiH2]1.[H][H], barrier 93.8 ± 0.4 kcal/mol; reaction energy 42.5 ± 0.4 kcal/mol  (loss of hydrogen)

NC(=O)C1=NCOCO1
* C=NC(=O)C(N)=O.C=O, barrier 36.5 ± 0.6 kcal/mol; reaction energy 24.8 ± 0.6 kcal/mol  (retro-[4+2] cycloaddition)
* N=C(O)C1=NCOCO1, barrier 49.4 ± 0.6 kcal/mol; reaction energy 12.9 ± 0.6 kcal/mol  ([1,3] hydrogen shift)
* N/C(O)=C1/N=COCO1, barrier 90.5 ± 0.6 kcal/mol; reaction energy 18.1 ± 0.6 kcal/mol  ([1,5] hydrogen shift)

C=C=NC(O)=C=CC
* CC(C#CO)CC#N, barrier 25.5 ± 0.6 kcal/mol; reaction energy -21.0 ± 0.6 kcal/mol  ([3,3] sigmatropic shift)
* C=C/N=C(/O)C#CC, barrier 31.1 ± 0.6 kcal/mol; reaction energy -22.2 ± 0.6 kcal/mol  ([1,5] hydrogen shift)
* CC#N.CC=C=C=O, barrier 31.7 ± 0.6 kcal/mol; reaction energy -16.3 ± 0.6 kcal/mol
* C=C=N.CC=C=C=O, barrier 48.2 ± 0.6 kcal/mol; reaction energy 11.6 ± 0.6 kcal/mol
* C=C/N=C(/O)C1=CC1, barrier 50.0 ± 0.6 kcal/mol; reaction energy 0.2 ± 0.6 kcal/mol
* C#C/C(O)=N\C(=C)C, barrier 63.6 ± 0.6 kcal/mol; reaction energy -17.2 ± 0.6 kcal/mol  ([1,5] shift of a group)

B1OC=CO1.CCCN(C)C
* C[C@@H](CN(C)C)[C@@H]1COBO1, barrier 98.8 ± 0.8 kcal/mol; reaction energy -22.6 ± 0.8 kcal/mol  (addition)

C=C(Br)/C(=C/C)N=C=O
* CC1CC(Br)=C1N=C=O, barrier 39.5 ± 0.6 kcal/mol; reaction energy 5.2 ± 0.6 kcal/mol  (ring closure (ring of 4))
* C=C(Br)C1=NC(=O)C1C, barrier 45.2 ± 0.7 kcal/mol; reaction energy 17.1 ± 0.6 kcal/mol  (ring closure (ring of 4))
* C=C/C(=N\C=O)C(=C)Br, barrier 47.0 ± 0.6 kcal/mol; reaction energy 21.7 ± 0.6 kcal/mol  ([1,5] hydrogen shift)
* Br.C=C=C(C=C)N=C=O, barrier 63.2 ± 0.7 kcal/mol; reaction energy 34.6 ± 0.7 kcal/mol  (loss of hydrogen bromide)
* C=C(Br)C1(N=C=O)CC1, barrier 71.1 ± 0.6 kcal/mol; reaction energy 12.2 ± 0.6 kcal/mol
* C=C/C(N=C=O)=C(/C)Br, barrier 84.1 ± 0.6 kcal/mol; reaction energy -1.1 ± 0.6 kcal/mol  ([1,5] hydrogen shift)